Calculated reactions, lowest barriers found (electronic energies, gas phase; products apart; closed-shell steps only; from a machine-learned potential)

Reactions of CSOSCC(=N)F
* CSOSC=C=N.F, barrier 249 ± 2 kJ/mol   ΔE = 107 ± 2 kJ/mol  (loss of hydrogen fluoride)
* N#CF.[CH2-][SH+]OSC, barrier 318 ± 2 kJ/mol   ΔE = 290 ± 2 kJ/mol

Reactions of N#Cc1ccc(-c2cc(CC(=O)O)on2)cc1
* Cc1cc(-c2ccc(C#N)cc2)no1.O=C=O, barrier 323 ± 5 kJ/mol   ΔE = -33 ± 5 kJ/mol  (loss of carbon dioxide)

Reactions of Nc1ccc(-c2cc(F)no2)cc1
* N=C1C=CC(c2cc(F)no2)=CC1, barrier 341 ± 4 kJ/mol   ΔE = 121 ± 4 kJ/mol  (hydrogen shift)

Reactions of OCCc1ccno1
* C=C1CC=NO1.C=O, barrier 226 ± 2 kJ/mol   ΔE = 170 ± 2 kJ/mol  (loss of formaldehyde)
* N=C=CC(=O)CCO, barrier 243 ± 2 kJ/mol   ΔE = -24 ± 2 kJ/mol
* C1=NOC2(C1)CCO2, barrier 301 ± 2 kJ/mol   ΔE = 97 ± 2 kJ/mol
* O[C@H]1C[C@@]12C=CNO2, barrier 392 ± 2 kJ/mol   ΔE = 200 ± 2 kJ/mol
* C=O.Cc1ccno1, barrier 398 ± 2 kJ/mol   ΔE = 77 ± 2 kJ/mol  (loss of formaldehyde)

Reactions of CS(=O)(=O)c1cc([SiH3])no1
* CS(=O)(=O)C(=O)C=C=N[SiH3], barrier 132 ± 3 kJ/mol   ΔE = -114 ± 3 kJ/mol
* CS(=O)(=O)C(=O)/C=C1\N[SiH2]1, barrier 212 ± 3 kJ/mol   ΔE = -52 ± 3 kJ/mol
* C=S(=O)(O)c1cc([SiH3])no1, barrier 267 ± 3 kJ/mol   ΔE = 193 ± 3 kJ/mol  ([1,3] hydrogen shift)

Reactions of [BH3-]CC#[O+]
* BCC=O, barrier 34 ± 1 kJ/mol   ΔE = -73 ± 1 kJ/mol  ([1,3] hydrogen shift)
* BC=C=O.[H][H], barrier 98 ± 1 kJ/mol   ΔE = -7 ± 1 kJ/mol  (loss of hydrogen)
* CC1=[O+][BH2-]1, barrier 105 ± 1 kJ/mol   ΔE = -69 ± 1 kJ/mol